Calculated reactions (gas phase, electronic energies; reactants and products apart; closed-shell steps only; from a machine-learned potential)

O[C]C1=[C:1](O)[CH2:2]1>>O[C]C([C:1]O)=[CH2:2]
broken C1–C2
activation energy 28.5 ± 0.3 kcal/mol; energy change 13.3 ± 0.3 kcal/mol

OC1=[C:3]([C:2][OH:1])C1>>OC1=[CH:3]C1.[O+:1]#[C-:2]
broken O1–H4, C2–C3; formed C3–H4
activation energy 49.8 ± 0.2 kcal/mol; energy change -44.6 ± 0.2 kcal/mol

CPC(/C(C)=C(/C)[NH2:2])=[CH:1]/C>>CP/C(=C(\C)C(C)=[NH:2])[CH2:1]C
broken N2–H3; formed C1–H3
activation energy 34.5 ± 0.7 kcal/mol; energy change 0.8 ± 0.7 kcal/mol

C/C(N)=C(C)/[C:2](=[CH:1]\C)[PH:3]C>>C/C(N)=C(\C)[C@H:2]1[C@@H:1](C)[P:3]1C
broken P3–H4; formed C1–P3, C2–H4
activation energy 54.3 ± 2.1 kcal/mol; energy change 0.0 ± 0.7 kcal/mol

C/C=C([PH:1]C)\[C:2](C)=[C:3](\C)N>>C/C=C1/[P:1](C)[C@@:2]1(C)[C@H:3](C)N
broken P1–H4; formed P1–C2, C3–H4
activation energy 58.6 ± 2.1 kcal/mol; energy change 10.4 ± 0.7 kcal/mol

CPC(=C/[CH3:1])/[C:2](=C(/C)N)[CH3:3]>>CPC(C=[CH2:1])=[C:2]=C(C)N.[CH4:3]
broken C1–H4, C2–C3; formed C3–H4
activation energy 93.6 ± 0.7 kcal/mol; energy change 33.4 ± 0.7 kcal/mol

C1C[C:2](=[O:1])C([SH:3])CO1>>C1C[C@:2]2([OH:1])[C@H](CO1)[S:3]2
broken S3–H4; formed O1–H4, C2–S3
activation energy 38.6 ± 0.6 kcal/mol; energy change 10.0 ± 0.6 kcal/mol

O=C1CC[O:1][CH2:2][CH:3]1S>>O=C(CC[OH:1])[C:3](S)=[CH2:2]
broken O1–C2, C3–H4; formed O1–H4
activation energy 65.6 ± 0.6 kcal/mol; energy change 8.6 ± 0.6 kcal/mol

O=C1CCO[CH2:1][CH:2]1[SH:3]>>O=C1CCO[CH:1]=[CH:2]1.[SH2:3]
broken C1–H4, C2–S3; formed S3–H4
activation energy 70.9 ± 0.6 kcal/mol; energy change 11.9 ± 0.6 kcal/mol

O=C1CC[O:1][CH2:2][CH:3]1[SH:4]>>O=C1CC[O:1][CH:3]1[CH2:2][SH:4]
broken O1–C2, C3–S4; formed O1–C3, C2–S4
activation energy 77.6 ± 0.6 kcal/mol; energy change 1.0 ± 0.6 kcal/mol

O=C1CCO[CH2:1][CH:2]1[SH:3]>>O=C(CCO[CH3:1])[CH:2]=[S:3]
broken C1–C2, S3–H4; formed C1–H4
activation energy 87.8 ± 0.6 kcal/mol; energy change 23.5 ± 0.6 kcal/mol

O=C1C(S)C[O:3][CH2:2][CH2:1]1>>O=C1[C@@H](S)C[O:3][C@@H:1]1[CH3:2]
broken C1–H4, C2–O3; formed C1–O3, C2–H4
activation energy 108.0 ± 0.6 kcal/mol; energy change 1.2 ± 0.6 kcal/mol

C[C@@H]1O[Si@H:1]1C.ClC(C#[C:3]Br)=[NH:2]>>C[C@@H]1O[Si@:1]1(C)[NH:2]C(Cl)=C=[CH:3]Br
broken Si1–H4; formed Si1–N2, H4–C3
activation energy 11.0 ± 0.9 kcal/mol; energy change -50.7 ± 0.9 kcal/mol

C[C@H]1O[Si@@H:1]1C.Cl[C:3](C#CBr)=[NH:2]>>C[C@H]1O[Si@@:1]1(C)[NH:2][C@H:3](Cl)C#CBr
broken Si1–H4; formed Si1–N2, H4–C3
activation energy 34.7 ± 0.8 kcal/mol; energy change -41.9 ± 0.8 kcal/mol

C[C:1]#C[C@@H:2]1O[C@:3]1(C=N)[CH3:4]>>C[CH:1]=C=[CH:2]O[C:3](C=N)=[CH2:4]
broken C2–C3, C4–H5; formed C1–H5
activation energy 51.5 ± 0.6 kcal/mol; energy change 4.0 ± 0.6 kcal/mol

C[C@]1(C=N)[C@H:2](C#C[CH3:1])[O:3]1>>CC(C=N)([CH:2]=C=C=[CH2:1])[OH:3]
broken C1–H4, C2–O3; formed O3–H4
activation energy 65.4 ± 0.6 kcal/mol; energy change 0.2 ± 0.6 kcal/mol

CC#C[C@@H:1]1[O:2][C@@:3]1(C)C=[NH:4]>>CC#C[C:1](=[O:2])/[C:3](C)=C\[NH2:4]
broken C1–H5, O2–C3; formed N4–H5
activation energy 69.7 ± 0.6 kcal/mol; energy change -30.4 ± 0.6 kcal/mol

CC#C[C@@H]1[O:1][C@@:2]1(C)[CH:3]=N>>CC#CC([OH:1])[C:2](C)=[C:3]=N
broken O1–C2, C3–H4; formed O1–H4
activation energy 79.9 ± 0.6 kcal/mol; energy change -0.7 ± 0.6 kcal/mol

C=[C:2](N=[CH2:1])[CH2:3]C(C)=[NH:4]>>C=[C:2]=N[CH2:1][NH:4]C(C)=[CH2:3]
broken C2–C3; formed C1–N4
activation energy 38.9 ± 0.6 kcal/mol; energy change 13.3 ± 0.6 kcal/mol

C=NC(=[CH2:1])[CH2:2][C:3](C)=[NH:4]>>C=NC([CH3:1])=[CH2:2].C[C:3]#[N:4]
broken C2–C3, N4–H5; formed C1–H5
activation energy 41.3 ± 0.6 kcal/mol; energy change 4.7 ± 0.6 kcal/mol

C=NC(CC(=N)[CH3:2])=[CH2:1]>>C=[N+]=C(CC([NH-])=[CH2:2])[CH3:1]
broken C2–H3; formed C1–H3
activation energy 61.6 ± 2.1 kcal/mol; energy change 48.1 ± 2.1 kcal/mol

C=C(CC(C)=[NH:3])[N:2]=[CH2:1]>>C=C1CC(C)=[N:3][N:2]1[CH3:1]
broken N3–H4; formed C1–H4, N2–N3
activation energy 65.0 ± 2.1 kcal/mol; energy change -2.2 ± 0.6 kcal/mol

C=N[C:1](CC(C)=[NH:3])=[CH2:2]>>C=N[C:1]1([CH3:2])CC(C)=[N:3]1
broken N3–H4; formed C1–N3, C2–H4
activation energy 89.7 ± 0.6 kcal/mol; energy change 2.9 ± 0.6 kcal/mol

C=CC[C+:1]1CCC1CO[CH3:2]>>C=CC[C@@H:1]1CC[C@H]1C[O+]=[CH2:2]
broken C2–H3; formed C1–H3
activation energy 7.7 ± 0.4 kcal/mol; energy change -0.8 ± 0.4 kcal/mol

C/C(=N/[C:2]#CN)[CH2:1]N>>CC(/N=[CH:2]/[C]N)=[CH:1]/N
broken C1–H3; formed C2–H3
activation energy 51.4 ± 0.6 kcal/mol; energy change 4.8 ± 0.6 kcal/mol

C/C(=N/C#[C:2]N)[CH2:1]N>>C/C(N=C=[CH:2]N)=[CH:1]/N
broken C1–H3; formed C2–H3
activation energy 52.4 ± 0.6 kcal/mol; energy change -11.5 ± 0.6 kcal/mol

NC#C/[N:2]=C(\CN)[CH3:1]>>NC#C[NH:2]C(CN)=[CH2:1]
broken C1–H3; formed N2–H3
activation energy 69.4 ± 0.6 kcal/mol; energy change 3.7 ± 0.6 kcal/mol

O=C(O)/[CH:4]=N\[CH:3](Cl)[O:2][NH2:1]>>O=C(O)[CH2:4]/N=[CH:3]/Cl.[NH:1]=[O:2]
broken N1–H5, O2–C3; formed C4–H5
activation energy 46.1 ± 0.6 kcal/mol; energy change 23.3 ± 0.6 kcal/mol

NO[CH:1](Cl)/N=C\C(O)=[O:2]>>NO/[C:1](Cl)=N/C=C(O)[OH:2]
broken C1–H3; formed O2–H3
activation energy 46.7 ± 0.6 kcal/mol; energy change 6.2 ± 0.6 kcal/mol

O=C(O)/[CH:3]=[N:2]\C(Cl)O[NH2:1]>>O=C(O)[C@H:3]1[NH:1]O[C@H](Cl)[NH:2]1
broken N1–H4; formed N1–C3, N2–H4
activation energy 49.3 ± 0.6 kcal/mol; energy change -16.2 ± 0.6 kcal/mol

O=C(O)/C=N\[CH:2](Cl)O[NH2:1]>>[O-]/C(O)=C\N=[C:2](/Cl)O[NH3+:1]
broken C2–H3; formed N1–H3
activation energy 58.1 ± 0.6 kcal/mol; energy change 52.2 ± 0.6 kcal/mol

NOC(Cl)/N=[CH:1]\C(O)=[O:2]>>NOC(Cl)N=[C:1]=C(O)[OH:2]
broken C1–H3; formed O2–H3
activation energy 79.4 ± 0.7 kcal/mol; energy change 43.3 ± 0.6 kcal/mol

CCN(C)C(C)CC(=[CH2:1])[OH:2]>>CCN(C)C(C)CC([CH3:1])=[O:2]
broken O2–H3; formed C1–H3
activation energy 55.7 ± 0.7 kcal/mol; energy change -13.3 ± 0.7 kcal/mol

CCN(C(C)C[C:2](O)=[CH2:1])[CH3:3]>>CCN1[C@H](C)C[C@@:2](O)([CH3:1])[CH2:3]1
broken C3–H4; formed C1–H4, C2–C3
activation energy 91.6 ± 0.7 kcal/mol; energy change -19.5 ± 0.7 kcal/mol

C=C(O)[CH2:1][CH:2](N(C)CC)[CH3:3]>>C=C(O)/[CH:1]=[CH:2]/N(C)CC.[CH4:3]
broken C1–H4, C2–C3; formed C3–H4
activation energy 97.0 ± 0.7 kcal/mol; energy change 8.8 ± 0.7 kcal/mol

C[Si@@H](O)[O:1][C@@:2](C)(CN)[OH:3]>>C[C:2](CN)=[O:3].C[SiH](O)[OH:1]
broken O1–C2, O3–H4; formed O1–H4
activation energy 46.8 ± 0.6 kcal/mol; energy change 11.3 ± 0.6 kcal/mol

C[C@](O)(CN)O[Si@H:2]([CH3:1])[OH:3]>>CC(O)(CN)O[SiH:2]=[O:3].[CH4:1]
broken C1–Si2, O3–H4; formed C1–H4
activation energy 65.5 ± 0.6 kcal/mol; energy change 39.0 ± 0.6 kcal/mol

C[Si@@H](O)O[C@:1](CN)([CH3:2])[OH:3]>>C[SiH](O)O[C:1](CN)=[O:3].[CH4:2]
broken C1–C2, O3–H4; formed C2–H4
activation energy 82.5 ± 0.7 kcal/mol; energy change 0.5 ± 0.6 kcal/mol

C[Si@H](O)O[C@@:1](C)([OH:2])[CH2:3]N>>C[SiH](O)O[C:1](C)=[O:2].N[CH3:3]
broken C1–C3, O2–H4; formed C3–H4
activation energy 84.1 ± 0.6 kcal/mol; energy change 3.2 ± 0.6 kcal/mol

CNC1=[C:1]([SH:2])OCCN1C>>CNC1=[N+](C)CCO[CH:1]1[S-:2]
broken S2–H3; formed C1–H3
activation energy 40.5 ± 0.7 kcal/mol; energy change 7.4 ± 0.7 kcal/mol

CNC1=[C:1]([SH:2])[O:3]CCN1C>>CNC(N(C)CC[OH:3])=[C:1]=[S:2]
broken C1–O3, S2–H4; formed O3–H4
activation energy 44.5 ± 0.7 kcal/mol; energy change 23.7 ± 0.7 kcal/mol

CNC1=C([SH:1])[O:2]CCN1C>>CNC1=C([S-:1])[OH+:2]CCN1C
broken S1–H3; formed O2–H3
activation energy 46.9 ± 0.7 kcal/mol; energy change 43.9 ± 0.7 kcal/mol

CN1CCO[C:2](S)=C1[NH:1]C>>CN1CCO[CH:2](S)/C1=[N:1]/C
broken N1–H3; formed C2–H3
activation energy 58.5 ± 0.7 kcal/mol; energy change 1.2 ± 0.7 kcal/mol

CN1CCOC([SH:3])=C1[NH:2][CH3:1]>>CN1CCOC(=[S:3])C1=[NH:2].[CH4:1]
broken C1–N2, S3–H4; formed C1–H4
activation energy 63.4 ± 2.1 kcal/mol; energy change -6.6 ± 0.7 kcal/mol